Lowest calculated barriers found (gas phase, electronic energies; products apart; ±2 kJ/mol)

product, barrier, reaction energy (kJ/mol)

FCSP1C=NCC1
C1=PCCN1.FC=S	207	135
CSP1CC=NC1F	326	-5